Computed activation energies (electronic energies, gas phase; relative to separate molecules)

CC[C:1](CC)=[O:2].ClCS[C:4]#C[CH3:3]>>CC[C:1](CC)([OH:2])[C:4](=C=[CH2:3])SCCl
broken C3-H5; formed C1-C4, O2-H5
barrier 33.5 ± 0.8 kcal/mol

CCC([CH2:1]C)=[O:2].C[C:3]#[C:4]SCCl>>CC/C(=[CH:1]\C)[O:2]/[C:3](C)=[CH:4]/SCCl
broken C1-H5; formed O2-C3, H5-C4
barrier 38.4 ± 0.8 kcal/mol

CC[C:1](CC)=[O:2].ClCS[C:4]#C[CH3:3]>>CC[CH:1](CC)[O:2][C:4](=C=[CH2:3])SCCl
broken C3-H5; formed C1-H5, O2-C4
barrier 49.6 ± 0.8 kcal/mol

O=C(CO)C(C=[CH2:1])=[CH2:2]>>O=C(CO)C1=C[CH2:1][CH2:2]1
formed C1-C2
barrier 42.0 ± 0.3 kcal/mol

C=CC(C(=[O:2])[CH2:3][OH:4])=[CH2:1]>>C=C/C(=C(\[OH:2])[CH:3]=[O:4])[CH3:1]
broken C3-H5, O4-H6; formed C1-H5, O2-H6
barrier 53.0 ± 0.4 kcal/mol

C=CC(=[CH2:1])[C:2](=O)[CH2:3][OH:4]>>C=CC([CH3:1])=[C:2]=O.[CH2:3]=[O:4]
broken C2-C3, O4-H5; formed C1-H5
barrier 56.2 ± 0.4 kcal/mol

C=CC(=C)[C:1](=O)[CH2:2][OH:3]>>C=CC(=C)[CH:1]=O.[CH2:2]=[O:3]
broken C1-C2, O3-H4; formed C1-H4
barrier 107.1 ± 0.3 kcal/mol